Lowest calculated barriers found (gas phase, electronic energies; relative to separate molecules; products apart, ions in contact; closed-shell steps only; from a machine-learned potential)

OCCC(=S)C=S
1. S=C1CCOC1S; barrier 1.29 ± 0.02 eV; ΔE -0.35 ± 0.02 eV
2. C=C(S)C=S.C=O; barrier 1.65 ± 0.02 eV; ΔE +0.80 ± 0.02 eV
3. S=CC1(S)CCO1; barrier 1.96 ± 0.02 eV; ΔE +0.53 ± 0.02 eV
4. OCC1S/C1=C/S; barrier 2.22 ± 0.09 eV; ΔE +0.34 ± 0.02 eV
5. S=C1CCOSC1; barrier 2.38 ± 0.02 eV; ΔE -0.08 ± 0.02 eV
6. SC1=CSOCC1; barrier 2.63 ± 0.02 eV; ΔE +0.03 ± 0.02 eV

* * *

CCC(C)(C)N(C)C(C)C=S
1. CCC(C)(C)[NH+](C)C(C)[C-]=S; barrier 2.38 ± 0.04 eV; ΔE +2.17 ± 0.04 eV

* * *

CSC=C=C/C(O)=C\N
1. CS/C=C/C=C(/O)C=N; barrier 1.01 ± 0.03 eV; ΔE -0.97 ± 0.03 eV

* * *

COC(=O)CC[NH3+]
1. C=[NH2+].COC(C)=O; barrier 3.88 ± 0.02 eV; ΔE +0.69 ± 0.02 eV

* * *

C=COC.COc1ccccn1
1. CO[C@@H]1C[C@H]2C=C[C@]1(OC)N=C2; barrier 1.73 ± 0.04 eV; ΔE +0.25 ± 0.04 eV
2. CO/C=C/C1C=CCC(OC)=N1; barrier 2.33 ± 0.04 eV; ΔE +0.20 ± 0.04 eV
3. CO/C=C\C1(OC)C=CCC=N1; barrier 2.82 ± 0.04 eV; ΔE +0.83 ± 0.04 eV

* * *

N=C=C1C(=N)CC1=N
1. N#CCC(=N)C#CN; barrier 1.58 ± 0.02 eV; ΔE -0.34 ± 0.02 eV
2. N#CC1=C(N)CC1=N; barrier 1.87 ± 0.03 eV; ΔE -1.25 ± 0.02 eV
3. N=C1CC(=N)C12C=N2; barrier 2.68 ± 0.02 eV; ΔE +0.88 ± 0.03 eV
4. N=C1C=C([NH-])C1C#[NH+]; barrier 3.57 ± 0.03 eV; ΔE +1.57 ± 0.02 eV
5. CC(=N)C(=C=N)C#N; barrier 3.72 ± 0.03 eV; ΔE -0.93 ± 0.02 eV

* * *

C=CO.c1ccc(C2CO2)nc1
1. O[C@@H]1C[C@@H]2C=C[C@@]1([C@@H]1CO1)N=C2; barrier 1.29 ± 0.04 eV; ΔE -0.12 ± 0.04 eV
2. O[C@@H]1C[C@H]2C=C[C@@H]1N=C2[C@@H]1CO1; barrier 1.40 ± 0.04 eV; ΔE -0.22 ± 0.04 eV
3. O=CCN1CC=CC=C1C1CO1; barrier 2.53 ± 0.04 eV; ΔE +0.46 ± 0.04 eV
4. O=CC[C@@H]1C=C[C@@H]([C@@H]2CO2)N=C1; barrier 2.77 ± 0.04 eV; ΔE +0.20 ± 0.04 eV

* * *

C#CC(O)(F)N(C)CCC
1. C#CC(=O)N(C)CCC.F; barrier 0.84 ± 0.03 eV; ΔE -0.33 ± 0.03 eV
2. CCC[N+]1(C)[C-]2COC21F; barrier 4.80 ± 0.03 eV; ΔE +2.41 ± 0.03 eV